[1,2] hydrogen shift, calculated barrier (electronic energies, gas phase; closed-shell steps only; machine-learned potential)

(barrier; kcal/mol)
- FC[CH+]CC(F)(F)F → F[CH+]CCC(F)(F)F: 2.0 ± 0.6
- C[CH+]CCl → CC[CH+]Cl: 3.2 ± 0.3
- C=CC[CH+]C[Si](C)(C)C → [CH2+]/C=C/CC[Si](C)(C)C: 19.6 ± 0.6
- CC(=O)OC[CH+]C1CO1 → CC(=O)OCCC1=[O+]C1: 20.8 ± 0.4
- OC/C(O)=N\S → OC/C(O)=[NH+]\[S-]: 49.1 ± 0.4
- NC1=CC(O)N=NC1 → NC1=C[C-](O)[NH+]=NC1: 56.0 ± 0.6